Calculated reactions, lowest barriers found (electronic energies, gas phase; ±2 kJ/mol)

{"reactant": "CC(=O)C(N)/C=C\\[O-]", "reactions_kj_mol": [{"product": "C/C([O-])=C(N)/C=C\\O", "barrier": 124, "reaction_energy": 43, "type": "[1,4] hydrogen shift"}, {"product": "C=C([O-])C(N)/C=C\\O", "barrier": 171, "reaction_energy": 37}]}